Lowest calculated barriers found (gas phase, electronic energies; relative to separate molecules; from a machine-learned potential, ±3 kJ/mol)

CO/C=C1/[C]O1.OC1=CC1Cl

| product | barrier (kJ/mol) | reaction energy (kJ/mol) | kind |
|---|---|---|---|
| CO/C=C1\O[C@@]12[C@H]1[C@@H](Cl)[C@@]12O | 22 | -245 | [2+1] cycloaddition |